Isomers, calculated energies in kJ/mol (gas phase, electronic energies; best shapes found; from a machine-learned potential, ±3 kJ/mol)

isomer,energy
C[C@@H](N)[C@@H](C)C#N,0
C[C@H](C#N)[C@@H](C)N,1
C[C@@H]1N[C@@]1(C)C=N,113
CC(=C=N)C(C)N,115

isomer,energy
N=c1[nH]cc(CO)[nH]1,0
N#CN/C=C(\N)CO,72
OCC1=CN[C]NN1,249

isomer,energy
CB(C)SC(C)C(F)F,0
CB(C)SCCC(F)F,0
CCBSC(C)C(F)F,53
C[BH-](C)[S+]1CC1C(F)F,184

isomer,energy
CN[SiH2]CCC(=O)OC,0
COC1(OC)CC[SiH2]N1,48
CC[SiH2]N=C(OC)OC,55
COC(=CC[SiH2]N)OC,118
CCC(N=[SiH2])(OC)OC,227

isomer,energy
C/C=C1\CCC(C)(F)C1=O,0
C/C=C/C(=O)C1(F)CCC1,93
C[C@@H]1C=C2O[C@]2(F)CCC1,171

isomer,energy
C[C@@]1(N)NOC[C@H]1C=O,0
C/C(N)=C(/C=O)CON,2
CC(=N)/C(=C\O)CON,21
CC(=N)C(C=O)CON,51

isomer,energy
C#C[C@@H]1[C@@]2(N)CC(=N)[C@]1(Br)C2,0
C#C/C=C(/Br)C(=N)CC(=C)N,28
C#CC1CC(=[NH2+])CC([NH-])=C1Br,156

isomer,energy
CC(N)(F)C(=O)NO,0
CC(N)(F)/C(O)=N\O,32
C[C@@]1(F)N[C@]1(O)NO,142